Loss of formic acid, calculated (gas phase, no zero-point energy; closed-shell steps only; from a machine-learned potential)

barrier in kcal/mol
- CC(N=N)C(O)O → C/C=N/N.O=CO: 29 ± 1
- C=C(OCC)OC(O)OC → C=C(OC)OCC.O=CO: 64 ± 1
- CCC(C)(C)CC(O)O → CCC(C)(C)C.O=CO: 81 ± 1
- BCC(CC)OCO → BCCCC.O=CO: 87 ± 2